Isomers by computed energy, kcal/mol (gas phase, electronic energies; best shapes found; machine-learned potential)

CC#C/C(C)=C/C=O < CC=C=C(C)C=C=O < C=C(C#CC)CC=O < C=C(C#CC)/C=C\O < CC#CC(C)=C=CO
0.0, 3.2 ± 0.3, 4.2 ± 0.3, 5.7 ± 0.3, 25.1 ± 0.3

CN(C)/C=C/C=C/C=O < CN(C)C/C=C/C=C=O < CN(C)[C@H]1C=C[C@@H]1C=O < C=[N+](C)C/C=C\C=C\[O-]
0.0, 13.7 ± 0.6, 23.1 ± 0.6, 46.7 ± 0.6

CS/C=C\C1CCC(=O)O1 < CS/C=C\C=C\CC(=O)O < CS/C=C\C=C\C=C(O)O
0.0, 4.5 ± 0.7, 24.0 ± 0.7

Cl/C=C\[C@H]1[C@@H]2CCC[C@H]12 < Cl/C=C\C=C/C1CCC1 < ClC/C=C\C=C1CCC1 < CCC/C=C/C=C=CCl < Cl[C@H]1C=C[C@@H]1C1CCC1 < ClC/C=C\[C@H]1[C@@H]2CC[C@H]12 < ClC1/C=C/C=C/CCC1
0.0, 11.7 ± 0.6, 11.8 ± 0.6, 20.2 ± 0.6, 21.5 ± 0.6, 24.3 ± 0.6, 59.0 ± 0.7